Substituent effects on [R]C(CO)OP(=O)(O)O (loss of water), calculated (gas phase, no zero-point energy; products apart; closed-shell steps only; lowest routes found; ±0.8 kcal/mol)

R = isopropyl: CC(C)C(CO)OP(=O)(O)O → C=C(OP(=O)(O)O)C(C)C.O

barrier, reaction energy (kcal/mol)
silyl: 64.0, 13.2
trimethylsilyl: 66.0, 13.9
isopropyl: 72.5, 15.5
cyanomethyl: 73.9, 13.9
2-furyl: 76.7, 12.5
methyl: 76.9, 13.5
dimethylamino: 80.4, 14.0
ethyl: 80.5, 16.1